Computed reactions, easiest found (electronic energies, gas phase; reactants and products apart; closed-shell steps only)

Start: C=C(CF)SC(=N)O

| product | reaction energy (kcal/mol) | barrier (kcal/mol) |
|---|---|---|
| C=C(CF)SC(N)=O | -15.8 ± 0.6 | 33.7 ± 0.6 |
| CC(=S)CF.N=C=O | -2.5 ± 0.6 | 34.5 ± 0.6 |
| CC(=S)CF.N#CO | +22.1 ± 0.6 | 44.6 ± 0.6 |
| C=C(S)CF.N=C=O | +1.4 ± 0.6 | 45.3 ± 0.6 |
| N=C(O)CC(=S)CF | -4.2 ± 0.6 | 64.4 ± 0.6 |

* * *

Start: CO[C@@](Cl)(C#N)[C@H](C)ON

| product | reaction energy (kcal/mol) | barrier (kcal/mol) |
|---|---|---|
| C=O.CC(ON)C(Cl)=C=N | +35.5 ± 0.7 | 67.2 ± 0.7 |

* * *

Start: N#C/C=N/CO.N=C1CSC1F

| product | reaction energy (kcal/mol) | barrier (kcal/mol) |
|---|---|---|
| N#C[C@@H](/N=C\O)[C@]1(N)CS[C@H]1F | -33.5 ± 0.8 | 27.5 ± 0.8 |

* * *

Start: CC1(N=N)C=CC1

| product | reaction energy (kcal/mol) | barrier (kcal/mol) |
|---|---|---|
| CC1=CCC1.N#N | -53.4 ± 0.5 | 15.4 ± 0.5 |
| C=C/C=C(\C)N=N | -14.7 ± 0.5 | 34.9 ± 0.5 |
| C=C/C=C(/C)N=N | -14.4 ± 0.5 | 38.0 ± 0.5 |
| C[C@@]12C=C[C@@H]1N2N | +30.0 ± 0.5 | 48.9 ± 0.5 |

* * *

Start: CP1CC=CC1.FC1C=NCO1

| product | reaction energy (kcal/mol) | barrier (kcal/mol) |
|---|---|---|
| CP1C=C[C@@H]([C@@H]2NCO[C@H]2F)C1 | -18.3 ± 0.8 | 33.1 ± 0.9 |
| CP1CC[C@@H]([C@@H]2N=CO[C@H]2F)C1 | -31.0 ± 0.8 | 33.2 ± 0.8 |
| CP1CC[C@@H]([C@H]2N=CO[C@H]2F)C1 | -30.5 ± 0.8 | 45.0 ± 0.9 |

* * *

Start: FC1CPCS1.NNN=O

| product | reaction energy (kcal/mol) | barrier (kcal/mol) |
|---|---|---|
| NN[NH+]([O-])P1CSC(F)C1 | +6.2 ± 0.7 | 39.0 ± 2.1 |
| N=O.NNP1CSC(F)C1 | +4.2 ± 0.7 | 64.7 ± 2.2 |

* * *

Start: CC#CC(C)(OC)C(=O)CC

| product | reaction energy (kcal/mol) | barrier (kcal/mol) |
|---|---|---|
| C=O.CC=C=C(C)C(=O)CC | +5.7 ± 0.5 | 45.6 ± 0.4 |
| CCC(=O)C(C)=C=C(C)OC | -8.1 ± 0.5 | 58.1 ± 0.5 |
| CC=C=C(C)OC.CC=C=O | +26.8 ± 0.5 | 73.0 ± 0.4 |
| CC#CC(C)(OC)/C(O)=C/C | +9.7 ± 0.5 | 78.0 ± 0.5 |

* * *

Start: C=NC1(C)[BH2-][NH2+]1

| product | reaction energy (kcal/mol) | barrier (kcal/mol) |
|---|---|---|
| C=NC1(C)BN1.[H][H] | +31.0 ± 0.4 | 54.4 ± 0.5 |

* * *

Start: CC1CP1O.OC1=N[C]CC1

| product | reaction energy (kcal/mol) | barrier (kcal/mol) |
|---|---|---|
| C[C@@H]1CP(O)N2[C]CC[C@]12O | -65.3 ± 0.8 | 33.0 ± 0.9 |

* * *

Start: C[SiH](O)P(N)C#N

| product | reaction energy (kcal/mol) | barrier (kcal/mol) |
|---|---|---|
| C[SiH](O)[NH2+]P=C=[N-] | +11.4 ± 0.5 | 26.4 ± 0.5 |
| C[SiH](O)N=C=PN | +8.6 ± 0.5 | 40.7 ± 0.5 |
| C[SiH]1OC(=N)P1N | +19.8 ± 0.5 | 55.5 ± 0.5 |
| C.N#CP(N)[SiH]=O | +45.7 ± 0.5 | 71.7 ± 0.5 |

* * *

Start: C[C@@H]1C[C@@H](O)OC1=S

| product | reaction energy (kcal/mol) | barrier (kcal/mol) |
|---|---|---|
| CC(CC=O)C(O)=S | +6.2 ± 0.6 | 51.1 ± 0.6 |
| CC(C)C(=S)OC=O | +6.8 ± 0.6 | 91.0 ± 0.6 |

* * *

Start: C=CCC(=C)C(C)OC

| product | reaction energy (kcal/mol) | barrier (kcal/mol) |
|---|---|---|
| C=CC/C(C)=C\C.C=O | +10.4 ± 0.4 | 48.9 ± 0.4 |
| COC(C)=C1CCCC1 | -17.7 ± 0.4 | 63.9 ± 2.0 |
| CO[C@@H](C)[C@]12CC[C@H]1C2 | +10.9 ± 0.4 | 67.5 ± 2.0 |
| C=CCC(=C)C=C.CO | +16.2 ± 0.4 | 69.4 ± 0.4 |
| C#C.C=C(C)C(C)OC | +37.2 ± 0.4 | 72.6 ± 0.4 |
| C#CC(C)OC.C=CC | +37.8 ± 0.4 | 73.3 ± 0.4 |
| CO[C@@H](C)[C@]1(C)C=CC1 | +6.8 ± 0.4 | 102.3 ± 0.4 |
| COC(C)C1CC=CC1 | -16.6 ± 0.4 | 108.1 ± 0.4 |